Easiest reactions found, calculated (gas phase, electronic energies; relative to separate molecules; products apart, ions in contact; closed-shell steps only; machine-learned potential)

CCCCOCC=O
  C=CO.CCCC=O   activation energy 58.7 ± 0.3 kcal/mol, reaction energy 8.8 ± 0.3 kcal/mol
  C1CO1.CCCC=O   activation energy 75.4 ± 0.3 kcal/mol, reaction energy 25.9 ± 0.3 kcal/mol
  CC[C@@H]1COC[C@H]1O   activation energy 78.8 ± 0.3 kcal/mol, reaction energy -9.1 ± 0.3 kcal/mol
  C=C=O.CCCCO   activation energy 82.8 ± 0.3 kcal/mol, reaction energy 11.0 ± 0.3 kcal/mol  (loss of ketene)
  CCCC.O=CC=O   activation energy 85.8 ± 0.3 kcal/mol, reaction energy 7.3 ± 0.3 kcal/mol
  COCCC(C)C=O   activation energy 94.0 ± 0.3 kcal/mol, reaction energy -2.4 ± 0.3 kcal/mol
COC(C)(O)C#CO
  CC(=O)C#CO.CO   activation energy 42.4 ± 0.3 kcal/mol, reaction energy 7.8 ± 0.3 kcal/mol  (loss of methanol)
  CC(O)=C=C=O.CO   activation energy 42.7 ± 0.3 kcal/mol, reaction energy -10.6 ± 0.3 kcal/mol  (loss of methanol)
  COC(C)=C=C=O.O   activation energy 42.9 ± 0.4 kcal/mol, reaction energy -7.5 ± 0.4 kcal/mol  (loss of water)
  C=O.CC(O)=C=CO   activation energy 43.5 ± 0.3 kcal/mol, reaction energy 3.4 ± 0.3 kcal/mol  (loss of formaldehyde)
  COC(C)=C=C(O)O   activation energy 50.6 ± 0.3 kcal/mol, reaction energy -14.1 ± 0.3 kcal/mol  ([1,3] shift of a group)
  COC(C)(O)C=C=O   activation energy 61.5 ± 0.3 kcal/mol, reaction energy -34.0 ± 0.3 kcal/mol
  C.COC(=O)C#CO   activation energy 82.0 ± 0.3 kcal/mol, reaction energy -4.8 ± 0.3 kcal/mol  (loss of methane)
CC(N)(O)C(F)=C=O
  C/C(O)=C(/F)C(N)=O   activation energy 23.7 ± 0.6 kcal/mol, reaction energy -35.8 ± 0.6 kcal/mol  ([1,3] shift of a group)
  C/C(N)=C(/F)C(=O)O   activation energy 23.7 ± 0.6 kcal/mol, reaction energy -38.1 ± 0.6 kcal/mol  ([1,3] shift of a group)
  CC(=O)C(F)=C=O.N   activation energy 38.2 ± 0.6 kcal/mol, reaction energy 3.8 ± 0.6 kcal/mol  (loss of ammonia)
  CC(N)=O.OC#CF   activation energy 43.6 ± 0.6 kcal/mol, reaction energy 37.2 ± 0.6 kcal/mol
  CC(=N)C(F)=C=O.O   activation energy 50.5 ± 0.6 kcal/mol, reaction energy 8.0 ± 0.6 kcal/mol  (loss of water)
  CC(N)=O.O=C=CF   activation energy 50.6 ± 0.6 kcal/mol, reaction energy 1.8 ± 0.6 kcal/mol
  C[C@@]1(N)OC(=O)[C@H]1F   activation energy 55.8 ± 0.6 kcal/mol, reaction energy -27.9 ± 0.6 kcal/mol
  N[C@@]1(O)C[C@]1(F)C=O   activation energy 56.6 ± 0.6 kcal/mol, reaction energy 0.3 ± 0.6 kcal/mol
Oc1cnsc1.S=C1C=NPC1
  O=C1C=NS[C@@H]1[C@@H]1NPCC1=S   activation energy 13.3 ± 0.9 kcal/mol, reaction energy -13.9 ± 0.9 kcal/mol  (addition)
  O=C1C=NS[C@@H]1S[C@H]1C=NPC1   activation energy 22.9 ± 0.9 kcal/mol, reaction energy -8.2 ± 0.8 kcal/mol  (addition)
  SC1(Oc2cnsc2)C=NPC1   activation energy 32.1 ± 0.9 kcal/mol, reaction energy -7.5 ± 0.8 kcal/mol  (addition)
  O[C@@H]1C=NS[C@H]1SC1=CN=[PH]=C1   activation energy 34.8 ± 0.8 kcal/mol, reaction energy -1.9 ± 0.8 kcal/mol  (addition)
  O[C@@H]1C=NS[C@H]1[C@H]1N=PCC1=S   activation energy 34.9 ± 0.8 kcal/mol, reaction energy -0.4 ± 0.8 kcal/mol  (addition)
CSN(CN)C(C)(C)CO
  C=N.CSNC(C)(C)CO   activation energy 61.1 ± 0.7 kcal/mol, reaction energy 16.9 ± 0.7 kcal/mol
  C=O.CSN(CN)C(C)C   activation energy 100.0 ± 0.7 kcal/mol, reaction energy 21.2 ± 0.7 kcal/mol  (loss of formaldehyde)
CC1CN=C(C#N)O1
  C=CC/N=C(\O)C#N   activation energy 62.0 ± 0.6 kcal/mol, reaction energy 16.2 ± 0.6 kcal/mol
  CC/C=N\C(=O)C#N   activation energy 62.1 ± 0.6 kcal/mol, reaction energy 6.4 ± 0.6 kcal/mol
  C=CCNC(=O)C#N   activation energy 73.4 ± 0.6 kcal/mol, reaction energy 0.9 ± 0.6 kcal/mol
  CC(=O)C/N=C/C#N   activation energy 94.9 ± 0.6 kcal/mol, reaction energy 9.3 ± 0.6 kcal/mol
C/C(=C/N)C(C)C=O
  CC1=CN[C@@H](O)[C@@H]1C   activation energy 34.2 ± 0.6 kcal/mol, reaction energy -5.6 ± 0.6 kcal/mol
  C/C(C=N)=C(\C)CO   activation energy 45.2 ± 0.6 kcal/mol, reaction energy 7.7 ± 0.6 kcal/mol
  C/C(=C/O)C(C)C=N   activation energy 55.2 ± 0.6 kcal/mol, reaction energy 5.3 ± 0.6 kcal/mol
  C/C=C(\C)C=N.C=O   activation energy 58.4 ± 0.6 kcal/mol, reaction energy 26.2 ± 0.6 kcal/mol  (loss of formaldehyde)
  C=C1[C@@H](C)[C@@H](O)[C@@H]1N   activation energy 65.4 ± 0.6 kcal/mol, reaction energy 18.1 ± 0.6 kcal/mol
  C=C(C=N)C(C)CO   activation energy 70.6 ± 0.6 kcal/mol, reaction energy 7.5 ± 0.6 kcal/mol
  CC(=C/N)/C(C)=C/O   activation energy 72.0 ± 0.6 kcal/mol, reaction energy 6.7 ± 0.6 kcal/mol  ([1,3] hydrogen shift)
CN[C@@H]1C(=S)[C@@H](F)[C@H]1C
  C=N.C[C@H]1C=C(S)[C@H]1F   activation energy 50.8 ± 0.6 kcal/mol, reaction energy 20.1 ± 0.6 kcal/mol
  CN[C@@H]1C(S)=C(F)[C@H]1C   activation energy 50.9 ± 0.6 kcal/mol, reaction energy 1.5 ± 0.6 kcal/mol
  C[C@H]1CN(C)C(=S)[C@H]1F   activation energy 82.3 ± 0.6 kcal/mol, reaction energy -38.2 ± 0.6 kcal/mol
CS[C@@H]1C(=O)[C@@]1(C)N
  CS/C=C(/[O-])C(C)=[NH2+]   activation energy 9.0 ± 0.6 kcal/mol, reaction energy -9.5 ± 0.6 kcal/mol  (ring opening)
CC(O)(S)Cl.CC1(S)CCN1
  CC(=O)S.CC1(S)CC[NH2+]1.[Cl-]   activation energy 0.0 ± 0.8 kcal/mol, reaction energy -23.6 ± 0.8 kcal/mol  (loss of chloride)
NCO/C(Cl)=C(\Br)[SiH2]O
  NCC(Br)([SiH2]O)C(=O)Cl   activation energy 29.8 ± 0.6 kcal/mol, reaction energy -22.0 ± 0.6 kcal/mol  ([1,3] shift of a group)
  NC=O.O[SiH2]/C(Br)=C\Cl   activation energy 69.6 ± 2.1 kcal/mol, reaction energy -5.8 ± 0.6 kcal/mol
  O[SiH2][C@@H](Br)[C@@]1(Cl)NCO1   activation energy 72.2 ± 0.7 kcal/mol, reaction energy 2.9 ± 0.7 kcal/mol
CCCC1(Cl)NC1=O
  CCCC(=N)C(=O)Cl   activation energy 29.2 ± 0.6 kcal/mol, reaction energy -27.5 ± 0.6 kcal/mol
  CCCC(=N)Cl.[C-]#[O+]   activation energy 31.3 ± 0.6 kcal/mol, reaction energy -23.5 ± 0.6 kcal/mol  (retro-[2+1] cycloaddition)
  CC/C=C(/Cl)C(=N)O   activation energy 41.4 ± 0.6 kcal/mol, reaction energy -21.3 ± 0.6 kcal/mol
  CCCC1=NC1=O.Cl   activation energy 44.8 ± 0.6 kcal/mol, reaction energy 13.3 ± 0.6 kcal/mol  (loss of hydrogen chloride)
  CCC/C(Cl)=N/C=O   activation energy 64.8 ± 2.1 kcal/mol, reaction energy -24.2 ± 0.6 kcal/mol
  CCCC1(Cl)N=C1O   activation energy 70.3 ± 0.6 kcal/mol, reaction energy 4.9 ± 0.6 kcal/mol  ([1,3] hydrogen shift)